Lowest calculated barriers found (gas phase, no zero-point energy; products apart; from a machine-learned potential, ±0.6 kcal/mol)

reaction, barrier, reaction energy (kcal/mol)
CC(C)(Cl)C(N)(O)O>>CC(C)(Cl)C(=O)O.N,35.0,0.3
CC(C)(Cl)C(N)(O)O>>CC(C)(Cl)C(N)=O.O,37.8,-3.8
CC(C)(Cl)C(N)(O)O>>CC(C)(O)C(N)(O)Cl,50.9,4.2
CC(C)(Cl)C(N)(O)O>>CC(C)(Cl)C(=N)O.O,53.0,9.0
CC(C)(Cl)C(N)(O)O>>C=C(C)C(N)(O)O.Cl,53.7,22.0
CC(C)(Cl)C(N)(O)O>>CC(C)Cl.NC(=O)O,72.5,-8.3
C[C@H]1C[C@H](F)CN1O>>C[C@H]1C[C@H](F)C=N1.O,54.7,-23.9
C[C@H]1C[C@H](F)CN1O>>CC1=NCC(F)C1.O,59.1,-29.7
C[C@H]1C[C@H](F)CN1O>>CC1CC=CN1O.F,60.6,11.8
C[C@H]1C[C@H](F)CN1O>>CC1C=CCN1O.F,63.4,15.2
C[C@H]1C[C@H](F)CN1O>>C[C@@H](F)C[C@H](C)N=O,101.7,13.9
CC[C@H]1[C@@H]2O[C@H](N)C(=O)[C@H]12>>CC[C@H]1[C@H](O)[C@@H]1C(=O)C=N,54.8,2.9
C=NCOC(=C)N>>C=NCCC(N)=O,20.3,-32.5
C=NCOC(=C)N>>C=C1NCNCO1,50.6,-10.8
C=NCOC(=C)N>>CN1COC(=N)C1,51.7,-17.5
C=NCOC(=C)N>>C=NCOC(C)=N,57.9,-12.2